Reactions found by calculation (electronic energies, gas phase; relative to separate molecules; ±0.7 kcal/mol)

CN(C)[CH:4]=[CH2:3].ClC[CH:2]1C[O:1]1>>CN(C)[C@@H:4]1[O:1]C[C@H:2](CCl)[CH2:3]1
broken O1–C2; formed O1–C4, C2–C3
Ea = 52.2 kcal/mol   energy change -46.0 kcal/mol

CN(C)[CH:3]=[CH2:2].Cl[CH2:1]C1CO1>>CN(C)[CH2:3][CH2:2][C@H:1](Cl)[C@H]1CO1
broken C1–H4; formed C1–C2, H4–C3
Ea = 93.3 kcal/mol   energy change -22.5 kcal/mol

C1OC1[SiH3:1].CN(C)[CH:3]=[CH2:2]>>CN(C)[CH2:3][CH2:2][SiH2:1]C1CO1
broken Si1–H4; formed Si1–C2, H4–C3
Ea = 39.4 kcal/mol   energy change -27.8 kcal/mol

C1OC1C[NH2:1].CN(C)[CH:3]=[CH2:2]>>CN(C)[C@H:3]([NH:1]C[C@@H]1CO1)[CH3:2]
broken N1–H4; formed N1–C3, H4–C2
Ea = 50.5 kcal/mol   energy change -16.5 kcal/mol

CN(C)[CH:4]=[CH2:3].NC[CH:2]1C[O:1]1>>CN(C)[C@@H:4]1[O:1]C[C@@H:2](CN)[CH2:3]1
broken O1–C2; formed O1–C4, C2–C3
Ea = 56.0 kcal/mol   energy change -43.4 kcal/mol

C1OC1C[NH2:1].CN(C)[CH:3]=[CH2:2]>>CN(C)[CH2:3][CH2:2][NH:1]CC1CO1
broken N1–H4; formed N1–C2, H4–C3
Ea = 89.2 kcal/mol   energy change -10.0 kcal/mol